Calculated reactions (gas phase, electronic energies; reactants and products apart; ±0.5 kcal/mol)

reactant: C(=[CH2:1])[CH2:2][F:3].C[P:5](C)(C)=[CH2:4]
product: C[P:5](C)(C)([F:3])[CH2:4][CH2:1]C=[CH2:2]
bonds: broken C2–F3; formed C1–C4, F3–P5
barrier: 16.4 kcal/mol
reaction energy: -47.6 kcal/mol

reactant: C(=[CH2:1])[CH2:2][F:3].CP(C)(=[CH2:4])[CH3:5]
product: CP(C)([CH2:4][CH2:1]C=[CH2:2])=[CH2:5].[FH:3]
bonds: broken C2–F3, C5–H6; formed C1–C4, F3–H6
barrier: 23.2 kcal/mol
reaction energy: -10.9 kcal/mol

reactant: C=C[CH2:1]F.C[P:3](C)(C)=[CH2:2]
product: C=C[CH:1](F)[P:3](C)(C)(C)[CH3:2]
bonds: broken C1–H4; formed C1–P3, H4–C2
barrier: 24.4 kcal/mol
reaction energy: -0.8 kcal/mol

reactant: C[P:4](C)(C)=[CH2:3].FC[CH:2]=[CH2:1]
product: C[P:4]1(C)(C)[CH2:1][CH:2](CF)[CH2:3]1
bonds: formed C1–P4, C2–C3
barrier: 28.0 kcal/mol
reaction energy: -11.3 kcal/mol

reactant: CC([NH:2][SiH2:1]Cl)=[O:3]
product: CC(=[NH:2])[O:3][SiH2:1]Cl
bonds: broken Si1–N2; formed Si1–O3
barrier: 12.2 kcal/mol
reaction energy: 4.0 kcal/mol

reactant: CC([NH:1][SiH2]Cl)=[O:2]
product: C/C(=[N:1]\[SiH2]Cl)[OH:2]
bonds: broken N1–H3; formed O2–H3
barrier: 43.6 kcal/mol
reaction energy: 11.5 kcal/mol

reactant: C[C:3](=O)[NH:2][SiH2:1]Cl
product: C[CH:3]=O.Cl[SiH:1]=[NH:2]
bonds: broken Si1–H4, N2–C3; formed C3–H4
barrier: 78.6 kcal/mol
reaction energy: 62.6 kcal/mol

reactant: O=[C:2]([NH:1][SiH2]Cl)[CH3:3]
product: O=[C:2]=[N:1][SiH2]Cl.[CH4:3]
bonds: broken N1–H4, C2–C3; formed C3–H4
barrier: 86.7 kcal/mol
reaction energy: 6.6 kcal/mol